Computed reactant, transition state and product (electronic energies, gas phase; ±0.7 kcal/mol)

CC/C=C(/CN)ONC → C=N.CCCC(=O)CN

Reactant (Å):
C 2.34 -0.86 1.99
C 0.82 -0.84 1.85
C 0.32 0.42 1.22
C -0.11 0.55 -0.04
C -0.59 1.85 -0.63
N 0.13 2.28 -1.82
O -0.01 -0.54 -0.87
N -1.09 -0.56 -1.83
C -2.19 -1.31 -1.23
H 2.82 -0.79 1.01
H 2.68 -0.01 2.59
H 2.68 -1.77 2.47
H 0.37 -0.95 2.84
H 0.50 -1.69 1.25
H 0.35 1.33 1.82
H -0.50 2.61 0.14
H -1.64 1.77 -0.89
H -0.00 1.60 -2.56
H 1.13 2.31 -1.63
H -0.68 -1.12 -2.56
H -2.96 -1.44 -1.99
H -2.61 -0.72 -0.41
H -1.88 -2.28 -0.85

Transition state (Å), 25.1 kcal/mol above it:
C 1.97 -0.85 2.08
C 0.55 -1.02 1.52
C 0.04 0.27 0.97
C 0.19 0.64 -0.37
C -0.33 1.97 -0.87
N 0.19 2.39 -2.15
O 0.59 -0.21 -1.22
N -1.20 -1.07 -1.87
C -1.96 -1.19 -0.70
H 2.65 -0.56 1.29
H 2.00 -0.08 2.86
H 2.32 -1.78 2.51
H -0.11 -1.37 2.31
H 0.56 -1.77 0.73
H -0.30 1.03 1.67
H -0.15 2.75 -0.12
H -1.42 1.87 -0.96
H 0.07 1.63 -2.80
H 1.19 2.53 -2.08
H -0.56 -1.86 -1.95
H -2.95 -0.76 -0.84
H -1.48 -0.53 0.11
H -2.00 -2.19 -0.26

Product (Å), at -36.4 kcal/mol:
C 2.04 -0.52 2.27
C 0.59 -0.86 1.94
C -0.12 0.28 1.23
C 0.36 0.53 -0.18
C -0.03 1.86 -0.79
N 0.12 1.98 -2.23
O 0.99 -0.30 -0.81
N -1.71 -0.78 -2.15
C -2.50 -1.75 -1.89
H 2.60 -0.30 1.36
H 2.09 0.35 2.92
H 2.53 -1.35 2.78
H 0.05 -1.11 2.85
H 0.56 -1.74 1.29
H -0.04 1.21 1.80
H 0.59 2.62 -0.29
H -1.06 2.08 -0.51
H -0.56 1.36 -2.67
H 1.03 1.63 -2.50
H -0.74 -1.10 -2.16
H -3.56 -1.56 -1.83
H -1.19 0.08 1.14
H -2.17 -2.77 -1.72

Changing bonds at start, saddle and product (Å; atoms numbered as listed): O7–N8 1.44, 2.09, 3.05; C9–H22 1.09, 1.15, 3.77; C3–H22 3.54, 1.92, 1.10